Lowest calculated barriers found (gas phase, no zero-point energy; reactants and products apart; closed-shell steps only; from a machine-learned potential)

{
 "reactant": "C/C=C/C(=O)P.N[C@@H]1CS[C@H]1O",
 "reactions_kcal_mol": [
  {
   "product": "C[C@H](CC(=O)P)O[C@@H]1SC[C@H]1N",
   "reaction_energy": -13.0,
   "barrier": 48.5,
   "error": 0.8,
   "type": "addition"
  }
 ]
}

{
 "reactant": "CCC(C)(CN)OC(C)(C)N",
 "reactions_kcal_mol": [
  {
   "product": "C=C(C)N.CCC(C)(O)CN",
   "reaction_energy": 8.5,
   "barrier": 49.1,
   "error": 0.8
  },
  {
   "product": "C/C=C(\\C)CN.CC(C)(N)O",
   "reaction_energy": 9.9,
   "barrier": 60.1,
   "error": 0.8
  },
  {
   "product": "C=C(CC)CN.CC(C)(N)O",
   "reaction_energy": 11.0,
   "barrier": 61.9,
   "error": 0.8
  },
  {
   "product": "C/C=C(\\C)OC(C)(C)N.[CH2-][NH3+]",
   "reaction_energy": 84.3,
   "barrier": 90.3,
   "error": 0.8
  }
 ]
}

{
 "reactant": "OC[C@@]12ON1[C@@H]2S",
 "reactions_kcal_mol": [
  {
   "product": "O=C(CO)/N=C/S",
   "reaction_energy": -83.4,
   "barrier": 8.4,
   "error": 0.5
  }
 ]
}

{
 "reactant": "CC1CC2=C(C2)C1=S",
 "reactions_kcal_mol": [
  {
   "product": "C=C1C=CC(C)C1=S",
   "reaction_energy": -60.5,
   "barrier": 56.2,
   "error": 0.6
  },
  {
   "product": "CC1CC2=CC2=C1S",
   "reaction_energy": 14.9,
   "barrier": 57.6,
   "error": 0.6,
   "type": "[1,5] hydrogen shift"
  },
  {
   "product": "CC1=C(S)C2=C(C1)C2",
   "reaction_energy": 2.0,
   "barrier": 60.3,
   "error": 0.6,
   "type": "[1,3] hydrogen shift"
  },
  {
   "product": "CC1C=C2CC2=C1S",
   "reaction_energy": 8.4,
   "barrier": 85.3,
   "error": 0.6,
   "type": "[1,5] hydrogen shift"
  }
 ]
}

{
 "reactant": "CC1N=C(F)S1.C[SiH](C)C",
 "reactions_kcal_mol": [
  {
   "product": "CC1([Si](C)(C)C)N=C(F)S1.[H][H]",
   "reaction_energy": 1.7,
   "barrier": 74.8,
   "error": 0.7
  }
 ]
}

{
 "reactant": "C[C@@H]1C=C(O[C@H](C)O)C=CN1",
 "reactions_kcal_mol": [
  {
   "product": "CC1CC(=O)C=CN1.CC=O",
   "reaction_energy": -3.4,
   "barrier": 26.7,
   "error": 0.8,
   "type": "loss of acetaldehyde"
  },
  {
   "product": "C/C=C/C(=C\\C=N)OC(C)O",
   "reaction_energy": 10.8,
   "barrier": 32.1,
   "error": 0.8,
   "type": "ring opening"
  },
  {
   "product": "C[C@H](O)OC1=CCN2[C@H](C)[C@H]12",
   "reaction_energy": 21.0,
   "barrier": 70.7,
   "error": 0.8
  },
  {
   "product": "CC1=[NH+][CH-]C=C(OC(C)O)C1",
   "reaction_energy": 23.6,
   "barrier": 79.1,
   "error": 2.2,
   "type": "[1,2] hydrogen shift"
  },
  {
   "product": "C[C@H](O)O[C@H]1[C@@H]2C=N[C@H](C)[C@@H]21",
   "reaction_energy": 11.8,
   "barrier": 83.7,
   "error": 0.8
  }
 ]
}

{
 "reactant": "COC1(NO)CCC1",
 "reactions_kcal_mol": [
  {
   "product": "COC1(O)CCCN1",
   "reaction_energy": -55.4,
   "barrier": 53.0,
   "error": 0.6
  },
  {
   "product": "CO.ON=C1CCC1",
   "reaction_energy": 8.8,
   "barrier": 55.4,
   "error": 0.6,
   "type": "loss of methanol"
  },
  {
   "product": "COC(=N)CCCO",
   "reaction_energy": -50.6,
   "barrier": 64.3,
   "error": 2.1
  },
  {
   "product": "CO.ONC1=CCC1",
   "reaction_energy": 24.1,
   "barrier": 78.4,
   "error": 0.6,
   "type": "loss of methanol"
  },
  {
   "product": "CCC/C(=N/O)OC",
   "reaction_energy": -16.6,
   "barrier": 86.8,
   "error": 0.6
  }
 ]
}

{
 "reactant": "CCC/C=C(/C=N)NO",
 "reactions_kcal_mol": [
  {
   "product": "CC/C=C/C(=N)C=N.O",
   "reaction_energy": -24.1,
   "barrier": 48.1,
   "error": 2.1,
   "type": "loss of water"
  },
  {
   "product": "CCCC(O)C(=N)C=N",
   "reaction_energy": -37.6,
   "barrier": 48.3,
   "error": 2.1,
   "type": "[1,3] shift of a group"
  },
  {
   "product": "CCCC/C(C=N)=N/O",
   "reaction_energy": -11.1,
   "barrier": 59.9,
   "error": 0.6,
   "type": "[1,3] hydrogen shift"
  },
  {
   "product": "CCCCC1(NO)C=N1",
   "reaction_energy": 25.9,
   "barrier": 64.5,
   "error": 2.1
  },
  {
   "product": "C=C/C(C=N)=N/O.CC",
   "reaction_energy": 13.1,
   "barrier": 70.7,
   "error": 0.6,
   "type": "loss of ethane"
  },
  {
   "product": "CCCC/C(C=N)=[NH+]/[O-]",
   "reaction_energy": -2.4,
   "barrier": 71.6,
   "error": 2.1,
   "type": "[1,4] hydrogen shift"
  }
 ]
}